Addition: 10 computed examples (gas phase, electronic energies; relative to separate molecules; closed-shell steps only; machine-learned potential)

barrier in kcal/mol
CC1=C(CCl)C1.CCONCP → CCONCP[C@]1(CCl)C[C@H]1C: 37.9 ± 2.2
NSOC(=O)O.O/C(Cl)=C1\CS1 → NSOC(O)(O)C1(C(=O)Cl)CS1: 23.1 ± 0.9
C[Si-]1CSC=[NH+]1.NC1=C(F)[SiH2]1 → C[Si-]1CSC=[N+]1[C@]1(F)[SiH2][C@H]1N: 75.2 ± 0.8
CC/C=C\Br.COC1(P)CC1 → CCC(CBr)COC1(P)CC1: 89.5 ± 0.8
C=CONF.CC/C=C(/N)S → CCC(CCONF)C(N)=S: 25.1 ± 0.8
C/N=C(/C)C=S.CC1O[SiH2]S1 → C/C(=C\S)N(C)[Si@H]1O[C@H](C)S1: 26.1 ± 0.8
CC1=CCC1C.OC1(P)CC1 → C[C@H]1[C@H](C)C[C@@H]1PC1(O)CC1: 68.1 ± 0.8
C=CC(N)C=O.C=NSCC#N → C=NSCC(=N)C/C=C(/N)C=O: 34.4 ± 0.8
CNN=C=C=N.C[Si](C)(O)NS → CNNC(=C=N)SN[Si](C)(C)O: 28.3 ± 2.2
C=CCC(=N)N.O=C1[SiH2]C1F → N=C(N)CCCOC1=[SiH]C1F: 47.8 ± 0.8